Calculated relative energies of isomers, kJ/mol (gas phase, electronic energies; best shapes found; machine-learned potential, ±2 kJ/mol)

CC1CN(C)C1=S < CSC1=NCC1C < C/N=C/C(C)C=S < CC1=C([S-])[NH+](C)C1
0, 48, 57, 123